Calculated relative energies of isomers, kJ/mol (gas phase, electronic energies; best shapes found; from a machine-learned potential)

| isomer | energy |
|---|---|
| C=CCC1C=C1Br | 0 |
| BrC1=CC1C1CC1 | 22 ± 2 |
| Br[C]/C=C\C1CC1 | 93 ± 9 |

| isomer | energy |
|---|---|
| O=C=C1CSP(F)C1 | 0 |
| O=C1SCC12CP2F | 54 ± 2 |
| FP1CC2=C(O1)SC2 | 62 ± 2 |
| O=CC1(C=S)CP1F | 113 ± 2 |
| O=C1SC=C1CPF | 114 ± 2 |
| OC1=C(/C=P/F)CS1 | 136 ± 2 |
| C=P(F)=C1CSC1=O | 204 ± 2 |

| isomer | energy |
|---|---|
| C/P=C\N=C\Cl | 0 |
| CP1C=NC1Cl | 4 ± 2 |
| CP(Cl)C1C=N1 | 5 ± 2 |
| CP1=CNC=1Cl | 132 ± 2 |

| isomer | energy |
|---|---|
| CC[Si]1(C)NCC(N)=C1CS | 0 |
| C[Si]1(C)CC(CS)=C(N)CN1 | 1 ± 3 |
| CC[Si@]1(C)NCC(=N)[C@@H]1CS | 18 ± 3 |
| CC[Si@]1(C)NCC(=N)[C@H]1CS | 19 ± 3 |
| C=N[Si](C)(CC)/C(=C/N)CS | 90 ± 3 |